Computed reactions and their energies (gas phase, no zero-point energy; products apart; from a machine-learned potential, ±3 kJ/mol)

# CCC(=C=S)C(C#N)C=N

| product | reaction energy (kJ/mol) | kind |
|---|---|---|
| C#N.CC/C(C=S)=C\C#N | 7 | loss of hydrogen cyanide |
| C#N.CCC(=C=S)C=C=N | 124 | loss of hydrogen cyanide |
| C#N.CCC(=C=S)CC#N | 28 | loss of hydrogen cyanide |